Loss of hydrogen sulfide, calculated (gas phase, electronic energies; products apart; closed-shell steps only; ±2 kJ/mol)

reaction energy in kJ/mol
- CPCC(/N=C/F)C(C)(C)S → CPCC(/N=C/F)=C(C)C.S: 75
- C/C(N)=C/C(C)(S)CS → CC(=N)/C=C(/C)CS.S: 65
- CC(=N)C(S)CN=O → CC(=N)/C=C/N=O.S: 66
- C/C(CN)=C(/O)CS → C=C(O)C(=C)CN.S: 82
- NC1(S)COC=NC1=O → N=C1COC=NC1=O.S: 82
- CPCC(/N=C/F)C(C)(C)S → C=C(C)C(CPC)/N=C/F.S: 92
- CC(S)CNC(=N)N → C/C=C/NC(=N)N.S: 87
- CC(S)CNC(=N)N → CC/C=N/C(=N)N.S: 83
- CC(S)CNC(=N)N → C=CCNC(=N)N.S: 106
- S=C1[C@@H](S)N[C@]12CS2 → S.S=C1C=NC12CS2: 88